Calculated reactions (gas phase, electronic energies; closed-shell steps only)

From C[C@@H]1CS[SiH2][C@@]1(C)O

| product | barrier (eV) | kind |
|---|---|---|
| C[C@H](CS)[C@]1(C)O[SiH2]1 | 2.55 ± 0.02 |  |
| CC(=O)C(C)C[SH+][SiH2-] | 2.65 ± 0.02 |  |
| C=C1[SiH2]SCC1C.O | 2.81 ± 0.02 | loss of water |
| CC1=C(C)[SiH2]SC1.O | 2.90 ± 0.02 | loss of water |
| C=C(C)C(C)(O)[SiH2]S | 3.24 ± 0.02 |  |
| CC(=O)C(C)CS[SiH3] | 3.42 ± 0.02 |  |
| C.CC1CS[SiH2]C1=O | 3.87 ± 0.03 | loss of methane |
| CCCS[SiH2]C(C)=O | 3.87 ± 0.02 |  |

From CC(=O)C1(C)C=C1O

| product | barrier (eV) | kind |
|---|---|---|
| C/C(O)=C(\C)C=C=O | 0.94 ± 0.01 |  |
| C/C(O)=C(/C)C=C=O | 1.18 ± 0.02 |  |
| CC(=O)C(C)C=C=O | 2.51 ± 0.01 |  |
| CC(=O)C1(C)CC1=O | 2.94 ± 0.02 |  |
| C=C(O)C1(C)C=C1O | 2.98 ± 0.01 | [1,3] hydrogen shift |
| CC1=CC1=O.CC=O | 3.26 ± 0.01 | loss of acetaldehyde |

From C=C[C@@](C)(CCC)O[C@H](N)S

| product | barrier (eV) | kind |
|---|---|---|
| C=CC(C)(O)CCC.NC=S | 1.47 ± 0.03 |  |

From CC1=C(C)NCN(C)C1

| product | barrier (eV) | kind |
|---|---|---|
| C=C(C)C(C)=N.C=NC | 2.21 ± 0.03 | retro-[4+2] cycloaddition |
| CC1=C(C)[N-]C[NH+](C)C1 | 2.38 ± 0.03 | hydrogen shift |
| C=NCNC(C)C(=C)C | 2.64 ± 0.03 |  |
| [CH2-]C1=C(C)CN(C)C[NH2+]1 | 3.39 ± 0.03 | [1,3] hydrogen shift |
| C=C(C)C(C)N/C=N\C | 3.77 ± 0.03 |  |

From C=C1CC(C)=C(C#N)OC1=C

| product | barrier (eV) | kind |
|---|---|---|
| C=C=C1CC(C)(C(=O)C#N)C1 | 2.83 ± 0.09 | [3,3] sigmatropic shift |
| C=C1CC(=C)C(=C=N)OC1=C | 2.88 ± 0.03 | [1,5] hydrogen shift |

From CCB1CC2=C(C1)N2

| product | barrier (eV) | kind |
|---|---|---|
| C=C1N/C1=C/BCC | 1.55 ± 0.02 |  |